Calculated reactions, lowest barriers found (gas phase, no zero-point energy; products apart; closed-shell steps only)

N#Cc1ccc([C@@H]2CC[C@H](C(=O)O)C2)cc1

| product | reaction energy (kcal/mol) | barrier (kcal/mol) |
|---|---|---|
| N#Cc1ccc(C2CCCC2)cc1.O=C=O | -3.2 ± 1.1 | 78.9 ± 1.1 |

---

C[C@@H]1CC[C@@H](CC#N)C1

| product | reaction energy (kcal/mol) | barrier (kcal/mol) |
|---|---|---|
| C=C=N.CC1CC=CC1 | 49.7 ± 0.6 | 69.6 ± 0.7 |
| C=C=N.CC1C=CCC1 | 49.7 ± 0.6 | 72.9 ± 0.7 |
| CCC(C)C/C=C/C#N | 15.5 ± 0.6 | 101.4 ± 0.6 |

---

C#C/C=C\C(=C)OC(=C)C

| product | reaction energy (kcal/mol) | barrier (kcal/mol) |
|---|---|---|
| C=C(C)OC1=CC=C=CC1 | 11.1 ± 0.4 | 36.8 ± 0.4 |
| C#C/C=C\[C-]1CCC(C)=[O+]1 | 20.0 ± 2.0 | 59.6 ± 2.1 |

---

CC(C)(C)[C@@H]1CC[C@H](C(=O)O)C1

| product | reaction energy (kcal/mol) | barrier (kcal/mol) |
|---|---|---|
| CC(C)(C)C1CCC(=C=O)C1.O | 38.5 ± 0.5 | 81.1 ± 0.5 |